Partners for C#CC(=O)O: lowest calculated barriers found (gas phase, electronic energies; reactants and products apart; machine-learned potential)

- ozone → O=C(O)C1=COOO1 (barrier 37 ± 1 kJ/mol, reaction energy -275 ± 1 kJ/mol)
- dimethylamine → C#CC(=O)N(C)C.O (barrier 142 ± 2 kJ/mol, reaction energy -41 ± 2 kJ/mol)
- hydrogen fluoride → OC(O)=C=CF (barrier 141 ± 2 kJ/mol, reaction energy 50 ± 2 kJ/mol)
- aniline → NC1=C[C@H]2C=C[C@@H]1C=C2C(=O)O (barrier 133 ± 4 kJ/mol, reaction energy -61 ± 4 kJ/mol)
- hydrogen cyanide → C#CC(=O)OC=N (barrier 97 ± 2 kJ/mol, reaction energy -15 ± 2 kJ/mol)
- imidazole → OC1=C=C[C@H]2NC=N[C@H]2O1 (barrier 157 ± 3 kJ/mol, reaction energy 107 ± 3 kJ/mol)